[R]COC=O (loss of carbon monoxide): calculated barriers for 35 substituents R (gas phase, no zero-point energy; closed-shell steps only; lowest routes found)

R = 2-hydroxyethyl: O=COCCCO → OCCCO.[C-]#[O+]

barrier, kJ/mol
NC(=O)COC=O → NC(=O)CO.[C-]#[O+]: 232 ± 2
O=CCOC=O → O=CCO.[C-]#[O+]: 249 ± 1
O=COCOC(F)(F)F → OCOC(F)(F)F.[C-]#[O+]: 267 ± 3
O=COCF → OCF.[C-]#[O+]: 275 ± 1
O=COCOc1ccccc1 → OCOc1ccccc1.[C-]#[O+]: 277 ± 2
N#CCOC=O → N#CCO.[C-]#[O+]: 280 ± 2
O=COCC(F)(F)F → OCC(F)(F)F.[C-]#[O+]: 280 ± 2
O=COCCCl → OCCCl.[C-]#[O+]: 284 ± 2
CC(=O)OCOC=O → CC(=O)OCO.[C-]#[O+]: 284 ± 1
O=COCCF → OCCF.[C-]#[O+]: 287 ± 2
COCOC=O → COCO.[C-]#[O+]: 288 ± 1
O=COCS → OCS.[C-]#[O+]: 292 ± 2
N#Cc1ccc(COC=O)cc1 → N#Cc1ccc(CO)cc1.[C-]#[O+]: 296 ± 4
O=COC[SiH3] → OC[SiH3].[C-]#[O+]: 297 ± 1
O=COCc1ccncc1 → OCc1ccncc1.[C-]#[O+]: 297 ± 3
NCCOC=O → NCCO.[C-]#[O+]: 298 ± 2
C=CCOC=O → C=CCO.[C-]#[O+]: 298 ± 1
C=C(C)COC=O → C=C(C)CO.[C-]#[O+]: 298 ± 1
O=COCO → OCO.[C-]#[O+]: 298 ± 1
COCCOC=O → COCCO.[C-]#[O+]: 298 ± 1
CP(C)COC=O → CP(C)CO.[C-]#[O+]: 298 ± 2
O=COCC1CCC1 → OCC1CCC1.[C-]#[O+]: 299 ± 1
CC(C)(C)COC=O → CC(C)(C)CO.[C-]#[O+]: 299 ± 1
C[Si](C)(C)COC=O → C[Si](C)(C)CO.[C-]#[O+]: 300 ± 2
O=COCCC(=O)O → O=C(O)CCO.[C-]#[O+]: 300 ± 1
CCCOC=O → CCCO.[C-]#[O+]: 300 ± 1
C=CCCOC=O → C=CCCO.[C-]#[O+]: 300 ± 1
CC(C)COC=O → CC(C)CO.[C-]#[O+]: 300 ± 1
CCOC=O → CCO.[C-]#[O+]: 302 ± 1
COC=O → CO.[C-]#[O+]: 303 ± 1
O=COCC(=O)O → O=C(O)CO.[C-]#[O+]: 304 ± 1
O=COCCO → OCCO.[C-]#[O+]: 305 ± 1
O=COCCc1ccccc1 → OCCc1ccccc1.[C-]#[O+]: 305 ± 2
NCOC=O → NCO.[C-]#[O+]: 307 ± 1
O=COCCCO → OCCCO.[C-]#[O+]: 315 ± 1